Isomers, calculated energies in kcal/mol (gas phase, electronic energies; best shapes found)

C/C(N)=N\C=N\O < NC1CN(O)C=N1 < N=CCN(O)C=N < N[C@@H]1CN2O[C@H]2N1 < NC/C=N\C=N\O < CC(N)/N=C\N=O
0.0, 6.4 ± 0.5, 16.1 ± 0.5, 16.6 ± 0.5, 19.8 ± 0.5, 32.2 ± 2.1

CC#CC(C)(C)C#N < CC1=C(C)C1(C)C#N < C=C=C(C)C(C)=C=N
0.0, 9.4 ± 0.6, 22.1 ± 0.6

N=C(CO)SF < N[C-]1CO[S+]1F < NC1(SF)CO1
0.0, 7.7 ± 0.5, 17.2 ± 0.4

C=C(C=N)N(C)C < C=[N+](C)[C-](C)C=N < CN(C)C1=CNC1 < CN(C)C1(C)C=N1
0.0, 19.1 ± 0.5, 20.8 ± 0.5, 24.2 ± 0.5

C=CC1(C)CC1=O < C=C/C(C)=C1/CO1 < CC1=CCC12CO2
0.0, 6.6 ± 0.3, 7.7 ± 0.3

C/C=C(/C)BF < CB/C(F)=C/C < BC(C)(F)C=C < C[C@@H]1B[C@@]1(C)F
0.0, 38.9 ± 0.4, 58.8 ± 0.4, 73.5 ± 0.4